Calculated barriers (electronic energies, gas phase; from a machine-learned potential, ±0.7 kcal/mol)

Reactions of CCCC(=S)C(=S)CCO
1. CCCC1(S)OCCC1=S; activation energy 27 kcal/mol
2. CC/C=C(/S)C(=S)CCO; activation energy 55 kcal/mol
3. C=CO.CCCC(S)=C=S; activation energy 59 kcal/mol
4. CC/C=C(\S)C(=S)CCO; activation energy 64 kcal/mol  ([1,3] hydrogen shift)

Reactions of N[C@@]1(S)O[C@@H]2C[C@@H]21
1. N/C(S)=C/CC=O; activation energy 28 kcal/mol
2. NC(=S)OC1CC1; activation energy 60 kcal/mol
3. C1=CC1.NC(=O)S; activation energy 63 kcal/mol  (retro-[2+2] cycloaddition)

Reactions of C[C@@]1(CO)C[C@H](N=O)O1
1. C=C(C)CO.O=CN=O; activation energy 51 kcal/mol  (retro-[2+2] cycloaddition)